Computed activation energies (gas phase, electronic energies; closed-shell steps only; ±0.4 kcal/mol)

Reactions of BrCCC(Br)Br
* Br.Br/C=C/CBr, Ea = 57.2 kcal/mol
* Br.C=CC(Br)Br, Ea = 62.7 kcal/mol
* BrCC(Br)CBr, Ea = 75.0 kcal/mol